Calculated relative energies of isomers, kcal/mol (electronic energies, gas phase; best shapes found; from a machine-learned potential, ±0.7 kcal/mol)

CC1(C)CC[C@@H]2S[Si@@](N)(F)N21 < CC1(C)CCC(S[SiH](N)F)=N1 < CC1(C)CCC([NH2+][SiH](F)[S-])=N1
0, 16, 31

CNC(N)(O)C(C)=S < CN[C@@]1(N)O[C@]1(C)S < CN1[C@@](N)(O)[C@]1(C)S
0, 14, 15

O=C[C@@H]1C[C@@H]1C(Br)=C=CBr < C=C1COC(Br)(C#CBr)C1 < BrC#C[C@@]1(Br)OC[C@@H]2C[C@@H]21 < C=CC1COC(Br)=C=C1Br
0, 2, 9, 18

CC(=O)NC1=C2C=CC=CC2C=C1 < C#CC(NC(C)=O)c1ccccc1 < C=C1C(c2ccccc2)N1C(C)=O
0, 7, 16